Computed activation energies (gas phase, no zero-point energy; relative to separate molecules; ±0.03 eV)

Start: C=P(C)(C)C.CC(C)C=N

| product | barrier (eV) | kind |
|---|---|---|
| CC(C)C1CP(C)(C)(C)N1 | 0.56 | [2+2] cycloaddition |
| C/N=C/C(C)C.CP(C)C | 2.17 |  |
| CC(C)CNP1(C)(C)CC1 | 2.92 |  |
| C/C=C\NP(C)(C)(C)CC | 3.61 |  |